Calculated relative energies of isomers, kJ/mol (gas phase, no zero-point energy; best shapes found; ±3 kJ/mol)

isomer,energy
CN(CCO)C(=O)CCO,0
CN1CCOC1(O)CCO,38
CN(CCO)C1(O)CCO1,130

isomer,energy
C[C@@H]1CCC[C@H](N)[C@H]1F,0
CCC[C@@H](C)[C@H](F)C=N,87
CC(CF)CCCC=N,94
C[C@@H]1CCC[C@H]([NH3+])[C-]1F,294

isomer,energy
CCC1CCN(CC)O1,0
C/C=C/CCN(O)CC,47
C/C=C/ON(CC)CC,67

isomer,energy
C/C(O)=C(/[S-])C=[SH+],0
CC1(O)S/C1=C/S,41
C[C@@]1(O)C(=S)[C@@H]1S,102